Calculated reactions, lowest barriers found (electronic energies, gas phase; products apart)

C=CC(Br)OC#N
→ O=C=NC/C=C/Br: reaction energy -26.2 ± 0.5 kcal/mol   barrier 19.3 ± 0.5 kcal/mol
→ C=C=CBr.N=C=O: reaction energy 2.2 ± 0.5 kcal/mol   barrier 45.3 ± 0.5 kcal/mol
→ O=C=N[C@@H]1C[C@H]1Br: reaction energy -19.5 ± 0.5 kcal/mol   barrier 48.6 ± 0.6 kcal/mol
→ N#CO[C@@H]1C[C@H]1Br: reaction energy 8.3 ± 0.5 kcal/mol   barrier 58.0 ± 2.1 kcal/mol